Computed reactions and their energies (gas phase, electronic energies; products apart; closed-shell steps only)

Start: C#CC1(C=O)CCCO1
1. C=C=C1CCCO1.[C-]#[O+]; reaction energy -0.13 ± 0.02 eV  (loss of carbon monoxide)
2. C=C=C(C=O)CCC=O; reaction energy -0.45 ± 0.02 eV
3. O=CC=C=C1CCCO1; reaction energy -0.33 ± 0.02 eV  ([1,3] shift of a group)
4. O=CC1=C=COCCC1; reaction energy 0.22 ± 0.02 eV  ([1,3] shift of a group)
5. C#C/C(=C/O)OCC=C; reaction energy 0.93 ± 0.02 eV
6. C#CC(O)(C=O)CC=C; reaction energy 0.32 ± 0.02 eV


Start: C#CC(C)/C(=C\C)OCC
1. C#CC(C)C(=O)CC.C=C; reaction energy 0.25 ± 0.02 eV  (loss of ethylene)
2. C=C1CC=C(OCC)C1C; reaction energy -1.43 ± 0.02 eV


Start: C/C=C(\C)C(C)CCCC
1. CC1[C@@H](C)CCCC[C@@H]1C; reaction energy -0.55 ± 0.02 eV
2. CC[C@@H]1C[C@H](C)[C@H](C)[C@H]1C; reaction energy -0.67 ± 0.02 eV


Start: C/C=C/N=C(\Cl)[C@@H]1N[C@H]1O
1. C/C=C/N/C(Cl)=C\N=C\O; reaction energy -0.51 ± 0.03 eV
2. C/C=C/N=C(\Cl)C(N)C=O; reaction energy -0.63 ± 0.03 eV
3. C/C=C/N/C(Cl)=C\C(=N)O; reaction energy -0.97 ± 0.03 eV
4. C/C=C/N=C(\Cl)C1C=N1.O; reaction energy 1.09 ± 0.03 eV  (loss of water)


Start: CC12CN1C(=S)CO2
1. [CH2-][N+]1=C(C)OCC1=S; reaction energy 0.94 ± 0.09 eV  (ring opening)
2. C=C1CN=C(S)CO1; reaction energy -0.48 ± 0.02 eV
3. C=C1CNC(=S)CO1; reaction energy -0.91 ± 0.02 eV
4. CC1=NC(=S)COC1; reaction energy -0.67 ± 0.02 eV
5. CC12CN1C(S)=CO2; reaction energy 0.27 ± 0.02 eV  ([1,3] hydrogen shift)
6. CC12[CH-][NH+]1C(=S)CO2; reaction energy 2.01 ± 0.02 eV  ([1,2] hydrogen shift)
7. CC1(OCC=S)C=N1; reaction energy 1.25 ± 0.02 eV


Start: FC1C=C2CC=C21
1. F/C=C/C1=C=CC1; reaction energy 0.68 ± 0.09 eV  (ring opening)
2. C=CC1=C=CC1F; reaction energy 0.63 ± 0.10 eV  (ring opening)
3. FC1CC2=C1C=C2; reaction energy 0.68 ± 0.03 eV  ([1,5] shift of a group)
4. FC1=CC2=C1CC2; reaction energy 0.68 ± 0.04 eV  ([1,5] hydrogen shift)


Start: CC/N=C(\O)N(CN)OC
1. C=O.CCN/C(O)=N/CN; reaction energy -1.31 ± 0.03 eV  (loss of formaldehyde)
2. C=N.CCN/C(O)=N\OC; reaction energy 0.67 ± 0.03 eV
3. CC/N=C(O)/N=C/N.CO; reaction energy -1.31 ± 0.03 eV  (loss of methanol)


Start: CC[Si](C)(CO)OCN
1. C=O.CC[Si](C)(N)CO; reaction energy 1.19 ± 0.03 eV  (loss of formaldehyde)
2. CC[Si](O)(CC)OCN; reaction energy -1.71 ± 0.03 eV
3. CC[SiH](C)CO.NC=O; reaction energy 1.42 ± 0.03 eV
4. CCC[Si](C)(O)OCN; reaction energy -1.86 ± 0.03 eV
5. C/C=[Si](\C)OCN.CO; reaction energy 2.38 ± 0.03 eV  (loss of methanol)
6. C=O.CC[SiH](C)OCN; reaction energy 1.05 ± 0.03 eV  (loss of formaldehyde)